Computed activation energies (gas phase, no zero-point energy; relative to separate molecules)

OB(C1CS1)[OH:1].[CH2:2]=[PH:3]>>OB(C1CS1)[O:1][PH:3][CH3:2]
broken O1–H4; formed O1–P3, H4–C2
Ea = 32.8 ± 0.6 kcal/mol

OB(O)C1[CH2:1][S:2]1.[CH2:3]=[PH:4]>>OB(O)C1[CH2:1][PH:4][CH2:3][S:2]1
broken C1–S2; formed C1–P4, S2–C3
Ea = 50.3 ± 2.1 kcal/mol

OB(O)[CH:2]1C[S:1]1.[CH2:3]=[PH:4]>>OB(O)[CH:2]1C[S:1][PH:4][CH2:3]1
broken S1–C2; formed S1–P4, C2–C3
Ea = 57.9 ± 2.1 kcal/mol